Computed reactant, transition state and product (gas phase, electronic energies; ±3 kJ/mol)

CCC1=N[C@@H](S)[C@@H](C)S[C@@H]1C → CCC1=[NH+][C@@H]([S-])[C@@H](C)S[C@@H]1C ([1,3] hydrogen shift)

Start (Å)
C 0.507 2.479 -1.900
C -0.496 1.899 -0.907
C -0.025 0.636 -0.241
N 0.059 0.619 1.034
C 0.399 -0.648 1.654
S 0.573 -0.430 3.451
C -0.625 -1.727 1.286
C -2.054 -1.384 1.674
S -0.490 -2.070 -0.506
C 0.295 -0.541 -1.132
C 1.797 -0.714 -1.368
H 1.449 2.717 -1.406
H 0.715 1.787 -2.715
H 0.115 3.395 -2.339
H -1.431 1.672 -1.427
H -0.717 2.618 -0.120
H 1.385 -1.001 1.346
H -0.488 0.374 3.582
H -0.319 -2.651 1.773
H -2.137 -1.275 2.756
H -2.373 -0.457 1.201
H -2.725 -2.179 1.355
H -0.186 -0.373 -2.095
H 2.209 0.169 -1.855
H 1.969 -1.578 -2.006
H 2.336 -0.871 -0.436

Saddle point (Å), 121 kJ/mol above the start
C 0.398 2.581 -1.697
C -0.531 1.925 -0.678
C -0.032 0.608 -0.171
N 0.171 0.449 1.078
C 0.460 -0.854 1.728
S 0.314 -0.266 3.436
C -0.561 -1.890 1.255
C -1.998 -1.590 1.647
S -0.410 -2.118 -0.559
C 0.250 -0.510 -1.135
C 1.749 -0.599 -1.435
H 1.378 2.771 -1.264
H 0.528 1.959 -2.582
H -0.021 3.531 -2.019
H -1.505 1.741 -1.139
H -0.689 2.581 0.176
H 1.464 -1.195 1.478
H 0.028 0.920 2.240
H -0.257 -2.852 1.666
H -2.084 -1.547 2.730
H -2.323 -0.633 1.239
H -2.654 -2.364 1.256
H -0.288 -0.302 -2.061
H 2.116 0.328 -1.874
H 1.928 -1.413 -2.132
H 2.311 -0.799 -0.525

Product (Å), 76 kJ/mol from the start
C 0.375 2.567 -1.718
C -0.554 1.913 -0.697
C -0.038 0.611 -0.180
N 0.147 0.442 1.076
C 0.457 -0.846 1.779
S 0.403 -0.491 3.518
C -0.570 -1.873 1.271
C -2.003 -1.583 1.682
S -0.451 -2.089 -0.552
C 0.280 -0.509 -1.115
C 1.790 -0.609 -1.357
H 1.349 2.778 -1.281
H 0.519 1.934 -2.592
H -0.058 3.506 -2.053
H -1.520 1.700 -1.162
H -0.734 2.584 0.142
H 1.445 -1.158 1.440
H -0.041 1.172 1.765
H -0.249 -2.830 1.677
H -2.057 -1.513 2.767
H -2.352 -0.642 1.254
H -2.659 -2.375 1.325
H -0.213 -0.296 -2.063
H 2.178 0.312 -1.794
H 1.981 -1.430 -2.045
H 2.323 -0.809 -0.432

Bond lengths, start to saddle to product (Å; atoms in order): S6–H18 1.34, 1.71, 2.46; N4–H18 2.62, 1.26, 1.02